Computed reactions, easiest found (gas phase, no zero-point energy; products apart; closed-shell steps only; from a machine-learned potential, ±0.5 kcal/mol)

Start: CSOC1ONC(=O)/C1=C\Cl

| product | barrier (kcal/mol) | reaction energy (kcal/mol) | kind |
|---|---|---|---|
| CSOC1ON=C(O)/C1=C\Cl | 52.2 | 1.9 | [1,3] hydrogen shift |
| C=S.O=C1NOC(O)/C1=C/Cl | 58.1 | 11.1 |  |

Start: CP1CC(F)CN1

| product | barrier (kcal/mol) | reaction energy (kcal/mol) | kind |
|---|---|---|---|
| C=PCC(F)CN | 59.3 | 30.8 |  |
| CP1CC=CN1.F | 61.4 | 10.0 | loss of hydrogen fluoride |
| CP1C=CCN1.F | 62.0 | 14.2 | loss of hydrogen fluoride |
| C/P=C\C(F)CN | 65.8 | 29.4 |  |
| CP1CCC(F)N1 | 69.2 | -7.0 |  |
| CP1NCCC1F | 87.7 | 4.3 |  |